Calculated relative energies of isomers, kJ/mol (gas phase, electronic energies; best shapes found; from a machine-learned potential)

| isomer | energy |
|---|---|
| NC1(O)C(=S)CSN1O | 0 |
| NC(O)(N=O)C(=S)CS | 48 ± 3 |
| N[C@@]12O[C@]1(S)CSN2O | 70 ± 3 |

| isomer | energy |
|---|---|
| C=C(C)C(C)(C=O)CC | 0 |
| C=CCC(C)(C=O)CC | 11 ± 2 |
| CC[C@@H]1CC[C@@]1(C)C=O | 11 ± 2 |
| CCC(C)(C=O)C1CC1 | 37 ± 2 |

| isomer | energy |
|---|---|
| C[C@@H]1CCC[C@]2(CC(=N)S2)N1 | 0 |
| C=C(N)SC1=NC(C)CCC1 | 20 ± 3 |
| C=C(N)SC(=C/CC)/N=C\C | 118 ± 3 |
| CC(=[NH2+])SC1=CCCC(C)[N-]1 | 205 ± 3 |

| isomer | energy |
|---|---|
| C=C1C=C(O)C(Br)C1 | 0 |
| C/C(C=C=O)=C/CBr | 47 ± 2 |
| C=C(C=C=O)CCBr | 57 ± 2 |
| O=C1C=C(CCBr)C1 | 62 ± 2 |
| O=C=CC1(CBr)CC1 | 93 ± 2 |
| C=C(C#CO)CCBr | 187 ± 2 |